Isomers by computed energy, kJ/mol (gas phase, electronic energies; best shapes found; ±1.8 kJ/mol)

isomer,energy
CNC(=O)C=N,0
C=NC(=O)CN,62
CN1NCC1=O,145
C=NNCC=O,174
CNNC=C=O,239
CN1NC=C1O,270
CN1N2CC12O,331